Lowest calculated barriers found (electronic energies, gas phase; reactants and products apart; closed-shell steps only)

**CC1NC(=O)S1.PN1CNC1**

| product | reaction energy (kJ/mol) | barrier (kJ/mol) | kind |
|---|---|---|---|
| CC(S)NC(=O)N1CN(P)C1 | -97 ± 3 | 73 ± 3 |  |
| C[C@@H](NC=O)S[C@H]1NCN1P | -69 ± 3 | 209 ± 3 |  |

**O=CC1(O)CSS1**

| product | reaction energy (kJ/mol) | barrier (kJ/mol) | kind |
|---|---|---|---|
| O=CC1(O)CS1=S | 47 ± 2 | 130 ± 9 | [1,2] shift of a group |
| O=CC1(SO)CS1 | 59 ± 2 | 268 ± 2 |  |
| CSSC(=O)C=O | -32 ± 2 | 375 ± 2 |  |

**COC(C)O[SiH2]O**

| product | reaction energy (kJ/mol) | barrier (kJ/mol) | kind |
|---|---|---|---|
| C=COC.O[SiH2]O | 77 ± 2 | 239 ± 2 |  |
| C[C@@H]1OC[Si@H](O)O1.[H][H] | 58 ± 2 | 307 ± 2 | loss of hydrogen |
| CC=O.CO[SiH2]O | 55 ± 2 | 346 ± 2 | loss of acetaldehyde |
| C.CC(=O)O[SiH2]O | -79 ± 2 | 400 ± 2 | loss of methane |

**CC(=S)P1CC1.C[C@H](Br)[C@@H](C)S**

| product | reaction energy (kJ/mol) | barrier (kJ/mol) | kind |
|---|---|---|---|
| C[C@H](Br)[C@@H](C)S[C@](C)(S)P1CC1 | -66 ± 4 | 104 ± 4 | addition |
| C[C@H](Br)[C@@H](C)SS[C@H](C)P1CC1 | -108 ± 4 | 185 ± 9 | addition |
| C.C[C@H](Br)[C@@H](C)SC(=S)P1CC1 | -45 ± 4 | 279 ± 4 |  |

**CCOON=O.NN1CC1=S**

| product | reaction energy (kJ/mol) | barrier (kJ/mol) | kind |
|---|---|---|---|
| CCOO.O=NNN1CC1=S | -1 ± 3 | 135 ± 3 |  |

**CS[C@@H]1CCCO[Si@@H]1O**

| product | reaction energy (kJ/mol) | barrier (kJ/mol) | kind |
|---|---|---|---|
| C=CCC(SC)[SiH](O)O | 34 ± 3 | 320 ± 3 |  |

**FC1CC(Cl)=N1.NB/C(N)=C/S**

| product | reaction energy (kJ/mol) | barrier (kJ/mol) | kind |
|---|---|---|---|
| Cl.NB/C(=C/S)NC1=NC(F)C1 | -51 ± 4 | 89 ± 4 |  |
| N=C(BN)[C@@H](S)[C@]1(Cl)C[C@@H](F)N1 | -86 ± 4 | 116 ± 4 | addition |
| N[BH-](C(=[NH2+])CS)N1C(Cl)=CC1F | 12 ± 4 | 150 ± 4 | addition |
| NB[C@@](N)(CS)[C@@]1(Cl)CC(F)=N1 | -78 ± 4 | 186 ± 4 | addition |

**CNCB(C)N.N#COC(=O)S**

| product | reaction energy (kJ/mol) | barrier (kJ/mol) | kind |
|---|---|---|---|
| CB(N)SC(=O)OC#N.CNC | -65 ± 4 | 162 ± 4 |  |